[1,3] shift of a group, calculated (gas phase, no zero-point energy; closed-shell steps only; machine-learned potential)

(barrier, reaction energy; kcal/mol)
S=C=C(C#CCl)C1CC1 | S=C1CCC=C1C#CCl | 47.2 ± 0.6 | -35.4 ± 0.6
NCC(=O)CC=O | C=C(CN)OC=O | 56.2 ± 0.5 | +4.2 ± 0.5
O=CCC(=O)C(F)(F)F | C=C(OC=O)C(F)(F)F | 49.5 ± 0.7 | -0.1 ± 0.6
CC(C)(O)C#CBr | CC(C)=C=C(O)Br | 62.4 ± 0.5 | -6.2 ± 0.5
C/C=C(/C=O)OCCC | CCCC(C)C(=O)C=O | 79.0 ± 2.0 | -14.4 ± 0.4
CCCC(=[NH2+])O[B-](F)(F)F | CCCC(N)(F)OB(F)F | 37.2 ± 0.7 | +27.9 ± 0.7